Easiest computed reactions found for COC(=O)CC1CCC1, by partner (electronic energies, gas phase; reactants and products apart; closed-shell steps only; from a machine-learned potential, ±0.7 kcal/mol)

phosphine: COC(O)(P)CC1CCC1, barrier 56 kcal/mol, ΔE 8 kcal/mol
methanethiol: CO.CSC(=O)CC1CCC1, barrier 41 kcal/mol, ΔE 6 kcal/mol
phosphaethene: CO/C(=C/C1CCC1)OPC, barrier 29 kcal/mol, ΔE -8 kcal/mol
formic acid: COC(O)(CC1CCC1)OC=O, barrier 15 kcal/mol, ΔE 5 kcal/mol
diazomethane: COC1(CC2CCC2)N=NCO1, barrier 32 kcal/mol, ΔE -8 kcal/mol
methyl vinyl ether: COCCO/C(=C/C1CCC1)OC, barrier 60 kcal/mol, ΔE 18 kcal/mol